Computed activation energies (electronic energies, gas phase; relative to separate molecules; closed-shell steps only)

reaction, barrier (eV)
C=C(O)COC.C=C1C=NC1C>>COCC(=O)CC[C@H]1C=N[C@@H]1C  1.21 ± 0.04
C=C(O)COC.C=C1C=NC1C>>COCC(=O)CC[C@H]1C=N[C@H]1C  1.24 ± 0.04
C=C(O)COC.C=C1C=NC1C>>COCC(=O)C[C@]1(C)C=N[C@H]1C  1.32 ± 0.04
C1CC2COC(=N2)N1>>C=C.N=C1N=CCO1  0.99 ± 0.03
COCCCC1=C(C)C1=O>>CC#CCCCOC.[C-]#[O+]  1.97 ± 0.02
COCCCC1=C(C)C1=O>>CC1COCCCC1=C=O  2.38 ± 0.02
COCCCC1=C(C)C1=O>>CO[C@H]1CC[C@@H]1C(C)=C=O  2.87 ± 0.02
COCCCC1=C(C)C1=O>>COC[C@H]1C[C@@]12C(C)=C2O  3.56 ± 0.02
COCCCC1=C(C)C1=O>>CO[C@H]1CCC2=C(O)[C@@]21C  4.13 ± 0.02
N#C/C(=C/Cl)C1CO1>>N#C/C(=C/C=O)CCl  2.60 ± 0.09
N#C/C(=C/Cl)C1CO1>>CC(=O)/C(C#N)=C\Cl  2.78 ± 0.09
CCO/C=C1/OC[C@H](O)[C@@H]1C>>C=C.C[C@H]1[C@@H](O)CO[C@H]1C=O  2.10 ± 0.02
CCO/C=C1/OC[C@H](O)[C@@H]1C>>C=C.C[C@H]1[C@@H](O)CO[C@@H]1C=O  2.23 ± 0.02
CCO/C=C1/OC[C@H](O)[C@@H]1C>>CCO/C=C(\CC)OCC=O  3.83 ± 0.02
CCO/C=C1/OC[C@H](O)[C@@H]1C>>CCO/C=C(/OC)C(C)C=O  3.90 ± 0.02
COCCC(N)C(O)=S>>COCCC(N)C(=O)S  1.52 ± 0.03
COCCC(N)C(O)=S>>COCCCN.O=C=S  3.45 ± 0.03
COCCC(N)C(O)=S>>COCCC(N)=C=S.O  3.77 ± 0.03